Calculated reactions, lowest barriers found (gas phase, electronic energies; reactants and products apart)

NP1[C@H]2CS[C@]21O
- NPC1CSC1=O: ΔE = -1.16 ± 0.02 eV   barrier 1.30 ± 0.02 eV
- C=CP(N)C(O)=S: ΔE = -0.74 ± 0.02 eV   barrier 1.33 ± 0.09 eV
- NP1C(=O)C1CS: ΔE = 0.09 ± 0.02 eV   barrier 1.83 ± 0.02 eV
- NP1SCC=C1O: ΔE = -1.58 ± 0.02 eV   barrier 1.88 ± 0.02 eV
- NP1CCSC1=O: ΔE = -1.73 ± 0.02 eV   barrier 2.45 ± 0.09 eV

* * *

NC#CCC(O)(S)Cl
- Cl.NC#CCC(O)=S: ΔE = 0.21 ± 0.02 eV   barrier 1.35 ± 0.02 eV  (loss of hydrogen chloride)
- N[C][C@H]1C[C@@](O)(Cl)S1: ΔE = 0.38 ± 0.02 eV   barrier 1.51 ± 0.02 eV
- N[C][C@H]1C[C@](O)(Cl)S1: ΔE = 0.38 ± 0.02 eV   barrier 1.52 ± 0.02 eV
- Cl.NC#CCC(=O)S: ΔE = 0.06 ± 0.02 eV   barrier 1.59 ± 0.02 eV  (loss of hydrogen chloride)
- NC#CCC(=S)Cl.O: ΔE = 0.58 ± 0.02 eV   barrier 1.97 ± 0.02 eV  (loss of water)
- NC#CCC(=O)Cl.S: ΔE = 0.19 ± 0.02 eV   barrier 2.03 ± 0.02 eV  (loss of hydrogen sulfide)
- NC1=CCC(O)(Cl)S1: ΔE = -1.50 ± 0.02 eV   barrier 2.16 ± 0.09 eV

* * *

CC/N=C/CO.CC1=C(C)P1
- CCN[C@H](CO)[C@@]1(C)P=C1C: ΔE = -0.93 ± 0.03 eV   barrier 1.13 ± 0.03 eV  (addition)
- CC/N=C/C[C@]1(C)P[C@]1(C)O: ΔE = -1.60 ± 0.03 eV   barrier 3.28 ± 0.03 eV

* * *

N[C@]1(O)CC[C@@H](Cl)C1=O
- N.O=C1CCC(Cl)C1=O: ΔE = 0.71 ± 0.03 eV   barrier 1.85 ± 0.03 eV  (loss of ammonia)
- N=C1CCC(Cl)C1=O.O: ΔE = 0.78 ± 0.03 eV   barrier 2.56 ± 0.03 eV  (loss of water)
- N.O=C1C(O)=CCC1Cl: ΔE = 0.54 ± 0.03 eV   barrier 3.24 ± 0.03 eV  (loss of ammonia)
- N=C(O)CCC(Cl)[C]O: ΔE = 2.36 ± 0.03 eV   barrier 3.31 ± 0.03 eV
- NC1(O)CCC(Cl)=C1O: ΔE = 0.29 ± 0.03 eV   barrier 3.36 ± 0.03 eV